Computed reactions, easiest found (gas phase, no zero-point energy; products apart; closed-shell steps only; machine-learned potential)

{
  "reactant": "C=C[C@@H](F)[C@]1(F)CN1",
  "reactions_kcal_mol": [
    {
      "product": "N=C(F)CC/C=C/F",
      "barrier": 55.3,
      "reaction_energy": -23.5,
      "error": 0.6
    },
    {
      "product": "C=CC(F)/C(F)=N\\C",
      "barrier": 60.4,
      "reaction_energy": -10.9,
      "error": 0.6
    },
    {
      "product": "C=CC(F)C1=NC1.F",
      "barrier": 61.0,
      "reaction_energy": 22.9,
      "error": 0.6,
      "type": "loss of hydrogen fluoride"
    },
    {
      "product": "C=C/C(F)=C1\\CN1.F",
      "barrier": 68.0,
      "reaction_energy": 22.3,
      "error": 0.6,
      "type": "loss of hydrogen fluoride"
    },
    {
      "product": "C=C=CC1(F)CN1.F",
      "barrier": 76.1,
      "reaction_energy": 23.9,
      "error": 0.6,
      "type": "loss of hydrogen fluoride"
    },
    {
      "product": "C[C@H]1[C@@H](F)[C@]2(F)CN12",
      "barrier": 77.3,
      "reaction_energy": 7.9,
      "error": 0.6
    },
    {
      "product": "C=C[C@@H](F)[C@H](F)N=C",
      "barrier": 81.4,
      "reaction_energy": -9.3,
      "error": 0.6
    }
  ]
}

{
  "reactant": "C/N=C(/NC)C(O)OC",
  "reactions_kcal_mol": [
    {
      "product": "C/N=C(\\C=O)NC.CO",
      "barrier": 49.5,
      "reaction_energy": 14.8,
      "error": 0.6,
      "type": "loss of methanol"
    },
    {
      "product": "C=O.CNC(=CO)NC",
      "barrier": 62.5,
      "reaction_energy": 28.2,
      "error": 0.6,
      "type": "loss of formaldehyde"
    },
    {
      "product": "C=N/C(=C/OC)NC.O",
      "barrier": 76.4,
      "reaction_energy": 25.5,
      "error": 0.6,
      "type": "loss of water"
    }
  ]
}

{
  "reactant": "O=C[C@@H]1C[C@H]1/C=C/CCO",
  "reactions_kcal_mol": [
    {
      "product": "O=C=CCC/C=C/CCO",
      "barrier": 54.0,
      "reaction_energy": -2.6,
      "error": 2.0
    },
    {
      "product": "C=C(C=O)/C=C\\CCCO",
      "barrier": 63.6,
      "reaction_energy": -5.8,
      "error": 2.0
    },
    {
      "product": "O/C=C1/CC1/C=C/CCO",
      "barrier": 75.2,
      "reaction_energy": 20.7,
      "error": 0.4,
      "type": "[1,3] hydrogen shift"
    }
  ]
}

{
  "reactant": "CCC(/C(C)=C/N)N(C)C",
  "reactions_kcal_mol": [
    {
      "product": "C/C(=C/N(C)C)CN.C=C",
      "barrier": 65.5,
      "reaction_energy": 29.5,
      "error": 0.7,
      "type": "loss of ethylene"
    },
    {
      "product": "CC[C@@H]([C@@H](C)C=N)N(C)C",
      "barrier": 71.4,
      "reaction_energy": 2.8,
      "error": 0.7,
      "type": "[1,3] hydrogen shift"
    },
    {
      "product": "CC[C@@H]([C@H](C)C=N)N(C)C",
      "barrier": 74.1,
      "reaction_energy": 1.8,
      "error": 0.7,
      "type": "[1,3] hydrogen shift"
    }
  ]
}

{
  "reactant": "CC(C)(C)N(O)S",
  "reactions_kcal_mol": [
    {
      "product": "CC(C)(C)N=S.O",
      "barrier": 38.4,
      "reaction_energy": -9.7,
      "error": 2.1,
      "type": "loss of water"
    },
    {
      "product": "CC(C)(C)[NH+](O)[S-]",
      "barrier": 40.4,
      "reaction_energy": 3.1,
      "error": 0.5,
      "type": "[1,2] hydrogen shift"
    },
    {
      "product": "CC(C)(C)N=O.S",
      "barrier": 50.6,
      "reaction_energy": 10.2,
      "error": 2.1,
      "type": "loss of hydrogen sulfide"
    },
    {
      "product": "C.CC(C)=[N+]([O-])S",
      "barrier": 65.7,
      "reaction_energy": 17.5,
      "error": 0.5,
      "type": "loss of methane"
    }
  ]
}

{
  "reactant": "OC1(N=S)CCO1",
  "reactions_kcal_mol": [
    {
      "product": "OC1=[N+]([S-])CCO1",
      "barrier": 23.1,
      "reaction_energy": -37.9,
      "error": 2.1,
      "type": "[1,2] shift of a group"
    },
    {
      "product": "O=CC/C(O)=N\\S",
      "barrier": 31.6,
      "reaction_energy": -35.7,
      "error": 2.1
    },
    {
      "product": "O=C(CCO)N=S",
      "barrier": 39.8,
      "reaction_energy": -15.6,
      "error": 2.1
    },
    {
      "product": "OC1=NSOCC1",
      "barrier": 42.5,
      "reaction_energy": -36.6,
      "error": 2.1,
      "type": "[1,3] shift of a group"
    }
  ]
}

{
  "reactant": "COCC(C)CC#CCl",
  "reactions_kcal_mol": [
    {
      "product": "C/C=C\\OC.C=C=CCl",
      "barrier": 54.0,
      "reaction_energy": 19.2,
      "error": 0.6
    },
    {
      "product": "C=C=CCl.C=CCOC",
      "barrier": 59.2,
      "reaction_energy": 23.9,
      "error": 0.6
    },
    {
      "product": "C=O.CC(C)CC#CCl",
      "barrier": 89.2,
      "reaction_energy": 9.1,
      "error": 2.1,
      "type": "loss of formaldehyde"
    }
  ]
}

{
  "reactant": "CS(=O)C1CC1/C=C\\S",
  "reactions_kcal_mol": [
    {
      "product": "CC(/C=C/C=S)S(C)=O",
      "barrier": 41.3,
      "reaction_energy": -11.7,
      "error": 0.6
    },
    {
      "product": "C[S+]1[CH-]CC(/C=C\\S)O1",
      "barrier": 52.5,
      "reaction_energy": 22.4,
      "error": 0.7,
      "type": "[1,3] shift of a group"
    },
    {
      "product": "C[S+](O)/C=C/[CH-]/C=C\\S",
      "barrier": 61.5,
      "reaction_energy": 12.9,
      "error": 2.1
    }
  ]
}